Isomers, calculated energies in eV (gas phase, no zero-point energy; best shapes found)

CC#CC1NOC(C)(C)O1  0.00
C=C(C)ONC(O)C#CC  0.70 ± 0.03
C=C(C)OC(C#CC)NO  0.74 ± 0.03
C=C=[C-]C1[NH2+]OC(C)(C)O1  2.52 ± 0.03

C=C(C#N)[C@]1(F)C[C@@H]1C  0.00
C[C@H]1C[C@@]2(F)C[C@@]12C#N  0.14 ± 0.03
C[C@H]1C[C@@]12C[C@@]2(F)C#N  0.70 ± 0.03
CC(C)C1=CC1(F)C#N  0.72 ± 0.03
C[C@H]1C=C1C[C@@H](F)C#N  1.19 ± 0.03
CC1=C(CC(F)=C=N)C1  2.37 ± 0.03
CC1C=C1CC(F)=C=N  2.51 ± 0.03

CCC(C=O)C(C)(C)P  0.00
CC[C@H]1[C@@H](O)PC1(C)C  0.09 ± 0.03
CC/C(=C/O)C(C)(C)P  0.41 ± 0.03

CC(C)C1=C(F)CCS1  0.00
C/C=C(/F)C(=S)C(C)C  0.62 ± 0.03
C=CC(F)C(=S)C(C)C  0.79 ± 0.03
CC(C)C(=S)C1(F)CC1  0.89 ± 0.03
CC(C)=C=C(F)CCS  1.29 ± 0.03

CC#CC(C)C(C)(C)CC=O  0.00
CC1=C2[C@H](CC(C)(C)[C@@H]2C)O1  0.14 ± 0.02
CC#CC(C)C(C)(C)/C=C\O  0.38 ± 0.02
CC1=C=C(C)C(C)(C)CCO1  0.39 ± 0.02

C/N=C1\C=NCC1  0.00
C=NCC(=C)N=C  1.05 ± 0.02
C=NCC1=NCC1  1.13 ± 0.02
C=C=NCCN=C  1.24 ± 0.02
C=C1C[N+](=C)C[N-]1  2.42 ± 0.02
C=[N+]=CC(=C)[N-]C  3.09 ± 0.09